Isomers by computed energy, kcal/mol (gas phase, no zero-point energy; best shapes found)

CCC(N)CC#N  0
CCC1CC(=N)N1  14 ± 1
N=C[C@@H]1CC[C@@H]1N  25 ± 1
CCC(N)C=C=N  28 ± 1

N=C1C=CC=C[SiH2]1  0
N=C=C1C=CC[SiH2]1  3 ± 1
NC1=C=CC=C[SiH2]1  32 ± 1
NC1=C2C=CC[SiH]12  42 ± 1

S/N=C/Cl  0
[S-]/[NH+]=C/Cl  9 ± 2
S=NCCl  17 ± 2

C=NS/C=C/C(=C)C  0
C=CC/C=C/SN=C  8 ± 1
C1CC2=C(CSN1)C2  21 ± 1
C1=C2CCNSCC12  22 ± 1
C=NSCC1CC1=C  23 ± 1